Easiest reactions found, calculated (gas phase, no zero-point energy; relative to separate molecules; products apart, ions in contact; closed-shell steps only; from a machine-learned potential)

reactant: C/C(C#N)=C/N.C=COC(=S)Cl
product: CC(=C/N)/C(=N/CC=O)C(=S)Cl
barrier: 61.0 ± 0.9 kcal/mol
reaction energy: -10.4 ± 0.8 kcal/mol

reactant: C/C(C#N)=C/N.C=COC(=S)Cl
product: C/C(C#N)=C/NCCOC(=S)Cl
barrier: 62.1 ± 0.8 kcal/mol
reaction energy: -14.7 ± 0.8 kcal/mol

reactant: CC[C@H]1C[C@@H]1C(C)(C)O
product: C=C(C)[C@H]1C[C@@H]1CC.O
barrier: 68.4 ± 0.4 kcal/mol
reaction energy: 15.1 ± 0.4 kcal/mol

reactant: CC[C@H]1C[C@@H]1C(C)(C)O
product: CC(C)=O.CCC1CC1
barrier: 83.4 ± 0.4 kcal/mol
reaction energy: 12.1 ± 0.4 kcal/mol

reactant: CC[C@H]1C[C@@H]1C(C)(C)O
product: CCC(C=C(C)C)CO
barrier: 83.7 ± 0.4 kcal/mol
reaction energy: -0.5 ± 0.4 kcal/mol

reactant: CC[C@H]1C[C@@H]1C(C)(C)O
product: C.CC[C@H]1C[C@@H]1C(C)=O
barrier: 85.3 ± 0.4 kcal/mol
reaction energy: 4.8 ± 0.4 kcal/mol

reactant: CCOC(C)=N.CS/C(S)=C/F
product: CCOC(C)=[NH2+].CS/C([S-])=C/F
barrier: 34.2 ± 0.8 kcal/mol
reaction energy: 6.2 ± 0.8 kcal/mol

reactant: CCOC(C)=N.CS/C(S)=C/F
product: CCO[C@H](C)N[C@@H](F)C(=S)SC
barrier: 41.1 ± 0.8 kcal/mol
reaction energy: -17.5 ± 0.8 kcal/mol

reactant: CCOC(C)=N.CS/C(S)=C/F
product: C=C(N[C@H](F)[C@@H](S)SC)OCC
barrier: 45.9 ± 0.9 kcal/mol
reaction energy: -8.9 ± 0.8 kcal/mol

reactant: CCOC(C)=N.CS/C(S)=C/F
product: CCOC(=N)C[C@H](F)[C@@H](S)SC
barrier: 83.4 ± 0.8 kcal/mol
reaction energy: -21.6 ± 0.8 kcal/mol

reactant: CCOC(C)=N.CS/C(S)=C/F
product: CS[C@H](S)[C@@H](F)CCOC(C)=N
barrier: 88.0 ± 0.8 kcal/mol
reaction energy: -22.9 ± 0.8 kcal/mol